Isomers, calculated energies in eV (gas phase, no zero-point energy; best shapes found; ±0.03 eV)

CSC(=O)C(C)(F)F < CSC(F)(F)C(C)=O < CS[C@]1(F)O[C@]1(C)F
0.00, 0.50, 1.29

---

CCCONC(=N)C=S < CCCO/N=C1/NC1S < CCCONC1=NC1S < CCC[OH+]/N=C(/[NH-])C=S
0.00, 1.04, 1.12, 1.76